Computed reactions, easiest found (gas phase, electronic energies; products apart; closed-shell steps only; from a machine-learned potential)

reaction, barrier, reaction energy (kcal/mol)
CB(C)CC(C)=O>>C=C(C)OB(C)C  9.8 ± 0.6  -18.1 ± 0.5
CB(C)CC(C)=O>>C=C=O.CB(C)C  47.3 ± 0.5  28.2 ± 0.5
CB(C)CC(C)=O>>CB1CC(C)(C)O1  49.4 ± 0.5  -20.8 ± 0.5
CB(C)CC(C)=O>>CB(C)/C=C(/C)O  50.0 ± 0.5  3.4 ± 0.5
CB(C)CC(C)=O>>C=C(O)CB(C)C  66.8 ± 0.5  11.8 ± 0.5
COP(=O)(CCC(=O)O)OC>>COP1(O)(OC)CCC(=O)O1  33.8 ± 0.8  13.0 ± 0.8
COP(=O)(CCC(=O)O)OC>>COP1(O)(OC)CC=C(O)O1  49.3 ± 0.8  34.6 ± 0.8
COP(=O)(CCC(=O)O)OC>>COP1(OC)=CCC(O)(O)O1  65.9 ± 0.8  57.6 ± 0.8
COP(=O)(CCC(=O)O)OC>>COP(O)(=CCC(=O)O)OC  68.4 ± 0.8  37.7 ± 0.8
COP(=O)(CCC(=O)O)OC>>COP1(O)(CCC(=O)O)CO1  69.9 ± 0.8  50.1 ± 0.8
COP(=O)(CCC(=O)O)OC>>CCP(=O)(OC)OC.O=C=O  75.7 ± 0.8  -4.5 ± 0.8
COP(=O)(CCC(=O)O)OC>>COP(=O)(CC=C=O)OC.O  81.6 ± 0.8  39.7 ± 0.8
COP(C)(=O)OC[SiH3]>>CO[PH]1(C)OC[SiH2]O1  35.2 ± 0.6  7.0 ± 0.6
COP(C)(=O)OC[SiH3]>>COP1(C)(O[SiH3])CO1  36.9 ± 0.6  22.4 ± 0.6
COP(C)(=O)OC[SiH3]>>COP1(C)(O)OC1[SiH3]  60.8 ± 0.6  46.7 ± 0.6
COP(C)(=O)OC[SiH3]>>C=P(O)(OC)OC[SiH3]  65.9 ± 0.6  43.2 ± 0.6
COP(=O)(C[SiH3])OC>>C=P(OC)(OC)O[SiH3]  29.3 ± 0.6  19.7 ± 0.6
COP(=O)(C[SiH3])OC>>COP(O)(=C[SiH3])OC  57.9 ± 0.6  32.3 ± 0.6
COP(=O)(C[SiH3])OC>>COP([O-])(=C[SiH3])[OH+]C  67.9 ± 0.6  59.3 ± 0.6
COP(=O)(C[SiH3])OC>>COP(OC)O[SiH2]C  68.3 ± 0.6  -11.8 ± 0.6
COP(=O)(C[SiH3])OC>>CO[SiH2]C[PH](=O)OC  72.7 ± 0.6  -2.6 ± 0.6
COP(=O)(CNC(C)=O)OC>>C=C1NCP(O)(OC)(OC)O1  55.3 ± 0.8  34.8 ± 0.8
COP(=O)(CNC(C)=O)OC>>C=C=O.COP(=O)(CN)OC  77.4 ± 0.8  42.4 ± 0.8
COP(=O)(CNC(C)=O)OC>>C.COP(=O)(CN=C=O)OC  89.6 ± 0.8  18.6 ± 0.8
COP(=O)(CNC(C)=O)OC>>C=O.CO[PH](=O)CNC(C)=O  98.6 ± 0.8  46.7 ± 0.8
COP(=O)(CC1CC1)OC>>COP(O)(=CC1CC1)OC  67.2 ± 0.7  43.3 ± 0.7
COP(=O)(CC1CC1)OC>>C=C(C)CP(=O)(OC)OC  72.1 ± 2.1  -8.8 ± 0.7
COP(=O)(CC1CC1)OC>>CO.CO/[P+]([O-])=C\C1CC1  79.1 ± 0.7  71.2 ± 0.7
COP(=O)(CC1CC1)OC>>C=CCOP(=C)(OC)OC  85.0 ± 0.7  46.9 ± 0.7
COP(=O)(CC1CC1)OC>>C=CCCOP(OC)OC  91.4 ± 2.1  26.8 ± 0.7